Calculated reaction path (gas phase, electronic energies; from a machine-learned potential, ±2 kJ/mol)

C=NC#C[SiH](N)CO → CN=C=C=[Si](N)CO ([1,5] hydrogen shift)

Reactant (Å):
C -1.50 0.16 3.58
N -1.80 0.26 2.34
C -0.86 0.04 1.42
C -0.07 -0.13 0.50
Si 1.06 -0.37 -0.92
N 2.36 0.72 -1.01
C -0.04 -0.15 -2.43
O -1.30 -0.80 -2.27
H -0.50 -0.09 3.93
H -2.28 0.35 4.31
H 1.63 -1.72 -0.81
H 3.21 0.55 -0.50
H 2.20 1.71 -1.10
H 0.43 -0.59 -3.30
H -0.17 0.92 -2.64
H -1.64 -0.57 -1.40

Transition state (Å), 200 kJ/mol above it:
C -0.38 -0.27 2.30
N -1.61 0.29 2.09
C -1.49 1.04 1.05
C -1.18 1.36 -0.13
Si 0.22 0.32 -0.45
N 1.74 1.03 -0.21
C 0.21 -0.73 -2.00
O -1.04 -1.40 -2.16
H 0.50 0.37 2.38
H -0.37 -1.16 2.91
H -0.02 -0.69 0.93
H 2.61 0.58 -0.43
H 1.85 1.91 0.27
H 0.98 -1.51 -1.95
H 0.45 -0.11 -2.88
H -1.74 -0.76 -2.01

Product (Å), at +33 kJ/mol:
C -1.16 -0.48 3.57
N -1.46 -0.56 2.15
C -0.71 -0.26 1.24
C -0.01 0.04 0.21
Si 0.85 0.35 -1.17
N 2.41 0.96 -1.27
C 0.10 0.05 -2.85
O -1.23 -0.43 -2.74
H -0.43 0.29 3.78
H -2.08 -0.28 4.11
H -0.77 -1.44 3.91
H 2.90 1.12 -2.13
H 2.97 1.15 -0.45
H 0.70 -0.68 -3.41
H 0.11 0.97 -3.44
H -1.44 -0.53 -1.80

Changing bonds at start, saddle and product (Å; atoms numbered as listed): Si5-H11 1.47, 1.73, 5.63; C1-H11 5.72, 1.48, 1.09